Calculated reactions (electronic energies, gas phase; relative to separate molecules; closed-shell steps only; machine-learned potential)

reaction, barrier (kcal/mol)
NC1(Cl)CCC=CCN1 >> Cl.NC1=CCC=CCN1  18 ± 1
NC1(Cl)CCC=CCN1 >> Cl.N=C1CCC=CCN1  51 ± 1
NC1(Cl)CCC=CCN1 >> Cl[C@@]12CC[C@@H](CCN1)N2  70 ± 1
NC1(Cl)CCC=CCN1 >> ClC1=CCC=CCN1.N  84 ± 1
C[C@@H]1CCC[C@H](C(N)=O)C1 >> C[C@@H]1CCC[C@H](C(=N)O)C1  45 ± 1
C[C@@H]1CCC[C@H](C(N)=O)C1 >> CC1CCC/C(=C(/N)O)C1  77 ± 1
C[C@@H]1CCC[C@H](C(N)=O)C1 >> CC1CCCC(=C=O)C1.N  79 ± 1
C[C@@H]1CCC[C@H](C(N)=O)C1 >> CC1CCCCC1.N=C=O  86 ± 1
C[C@@H]1CCC[C@H](C(N)=O)C1 >> C[C@@H]1CCC[C@H](N)C(=O)C1  108 ± 1
C#CC(SC)C(C)=C=O >> C=C=CC(C)=C=O.C=S  42 ± 1
C#CC(SC)C(C)=C=O >> C#C/C=C(\C)C=O.C=S  47 ± 1
C#CC(SC)C(C)=C=O >> C#C/C=C(/C)C=O.C=S  48 ± 1
C#CC(SC)C(C)=C=O >> CSC1=CC(=O)C(C)=C1  50 ± 1
B/C=C(\C)SC.C1SCN2CC12 >> CS/C(C)=C/[BH2-][S+]1CCC=NC1  68 ± 2
C[C@@H]1C=C[C@H]2C[C@@H]12 >> CC1=CC=CCC1  52 ± 1
C[C@@H]1C=C[C@H]2C[C@@H]12 >> CC1=CCC=CC1  52 ± 1
C[C@@H]1C=C[C@H]2C[C@@H]12 >> C=C/C=C\C=C\C  54 ± 2
C[C@@H]1C=C[C@H]2C[C@@H]12 >> C=C1CC=CC1C  63 ± 2
C[C@@H]1C=C[C@H]2C[C@@H]12 >> CC1C=CC=CC1  68 ± 1
CC(C)CC1=C(F)OC=NO1 >> C#N.CC(C)CC(=O)C(=O)F  18 ± 1
CC(C)CC1=C(F)OC=NO1 >> C=C1ON=COC1F.C=CC  57 ± 1
CC(C)CC1=C(F)OC=NO1 >> CC(C)CC1=C(F)O[C]NO1  71 ± 1
CN=C=C(F)Cl.NC1CC=NC1 >> CN[C][C@@](F)(Cl)N[C@H]1CC=NC1  20 ± 1
CN=C=C(F)Cl.NC1CC=NC1 >> C/N=C(/[C@@H](F)Cl)N1C=C[C@H](N)C1  41 ± 1
CC(CN)C(C)(C)Cl >> C=C(C)C(C)CN.Cl  48 ± 1
CC(CN)C(C)(C)Cl >> CC(C)=C(C)CN.Cl  50 ± 1
CC(CN)C(C)(C)Cl >> C.CC(C)(Cl)/C=C/N  93 ± 2
CC(CN)C(C)(C)Cl >> C=N.CCC(C)(C)Cl  105 ± 1
CC(CN)C(C)(C)Cl >> CC(C=N)C(C)(C)Cl.[H][H]  108 ± 1
C=C(N)N1CP1.NOC(F)C=S >> N=C(C[C@@H](S)[C@@H](F)ON)N1CP1  3 ± 1
C=C(N)N1CP1.NOC(F)C=S >> N=C(CSCC(F)ON)N1CP1  7 ± 1
C=C(N)N1CP1.NOC(F)C=S >> NO[C@@H](F)[C@@H]1C[C@@](N)(N2CP2)S1  11 ± 1
C=C(N)N1CP1.NOC(F)C=S >> NO[C@@H](F)[C@@H]1PCN=C(N)CS1  17 ± 1
C=C(N)N1CP1.NOC(F)C=S >> CC(N)(S/C=C(/F)ON)N1CP1  31 ± 1
CC1(C(=O)CCl)CO1 >> CC(C=O)C(=O)CCl  57 ± 2
CC1(C(=O)CCl)CO1 >> CC1(CO)O/C1=C/Cl  60 ± 1
CC1(C(=O)CCl)CO1 >> CC(=O)CC(=O)CCl  61 ± 2
CC1(C(=O)CCl)CO1 >> C=C(CO)C(=O)CCl  65 ± 1
CC(=O)[C@@H]1C[C@]1(O)F >> CC1=CCC(O)(F)O1  41 ± 1
CC(=O)[C@@H]1C[C@]1(O)F >> CC(=O)C1CC1=O.F  51 ± 1
CC(=O)[C@@H]1C[C@]1(O)F >> C/C(O)=C/C=C(/O)F  52 ± 1
CC(=O)[C@@H]1C[C@]1(O)F >> C/C(O)=C1\CC1(O)F  68 ± 1
CC(=O)[C@@H]1C[C@]1(O)F >> CC(=O)C(C)C(=O)F  68 ± 1
CB1CC1(O)F >> C=[B-](C)C(=[OH+])F  8 ± 1
CB1CC1(O)F >> C=C(O)B(C)F  11 ± 1
CB1CC1(O)F >> C=C(F)B(C)O  14 ± 1
CB1CC1(O)F >> CB1C=C1O.F  45 ± 1
CB1CC1(O)F >> CB1CC1=O.F  47 ± 1